Addition, calculated (gas phase, no zero-point energy; relative to separate molecules; closed-shell steps only; from a machine-learned potential)

(barrier; kcal/mol)
C#CC(=C)C=O.COC1C=NC1>>C#C/C(C)=C/OC1=NCC1OC  53 ± 1
O=NCCCO.SC=C=C1CC1>>O=NCCCOC(S)C=C1CC1  52 ± 1
C#COC#CO.CC1=CCC1C>>C#COC(=C=O)[C@]1(C)CC[C@H]1C  12 ± 1
C1=CC2=C(CS2)O1.CCC(S)OC>>CC[C@H](OC)S[C@]12C=CO[C@H]1CS2  38 ± 2
Cl/C=C\C1CN1.OC1=NNC1>>Cl[C@H](C[C@H]1CN1)OC1=NNC1  54 ± 1
CC1=C(N=S)N1.NNC(N)=S>>CC1N/C1=N/SNC(=S)NN  20 ± 2